Substituent effects on [R]C1C=COC1, calculated (gas phase, no zero-point energy; closed-shell steps only; lowest routes found; from a machine-learned potential, ±1.9 kJ/mol)

R = dimethylamino: CN(C)C1C=COC1 → C/C(=C\C=O)N(C)C

| R | barrier relative to R = H (kJ/mol) | reaction energy (kJ/mol) |
|---|---|---|
| fluoro | 12 | -16 |
| acetoxy | 14 | -4 |
| carboxy | 4 | -12 |
| 4-(trifluoromethyl)phenyl | -2 | -18 |
| 4-methoxyphenyl | -8 | -24 |
| 4-cyanophenyl | -1 | -17 |
| difluoromethyl | 14 | -3 |
| methyl | -8 | -22 |
| trimethylsilyl | -16 | -14 |
| vinyl | -9 | -34 |
| methoxymethyl | -7 | -10 |
| tert-butyl | -7 | -10 |
| carboxymethyl | 5 | -10 |
| hydroxy | -8 | -41 |
| propargyl | 2 | -16 |
| carbamoyl | -12 | -10 |
| dihydroxyboryl | -20 | -7 |
| 2-furyl | -8 | -32 |
| cyanomethyl | 3 | -7 |
| dimethylamino | -9 | -45 |
| phenoxy | 3 | -29 |
| ethynyl | 1 | -26 |
| methylthio | 2 | -25 |
| 4-aminophenyl | -9 | -26 |
| isopropenyl | -6 | -27 |
| dimethylphosphino | -9 | -14 |
| phenyl | -6 | -21 |
| isopropyl | -8 | -16 |
| 4-fluorophenyl | -6 | -21 |
| allyl | -5 | -18 |
| 2-oxopropyl | 0 | -13 |
| hydroxymethyl | -1 | -9 |
| trifluoromethoxy | 19 | -8 |
| methoxycarbonyl | 2 | -13 |
| benzyl | -4 | -19 |
| fluoromethyl | -2 | -8 |
| chloro | 13 | -9 |
| aminomethyl | -6 | -15 |
| 4-methylphenyl | -9 | -23 |
| silyl | -10 | -13 |
| methylsulfonyl | 10 | 10 |
| cyclobutyl | -8 | -20 |
| mercapto | 4 | -20 |
| 4-pyridyl | -1 | -17 |
| chloromethyl | -1 | -9 |
| 2-thienyl | -7 | -29 |
| 2-hydroxyethyl | -8 | -20 |
| ethyl | -9 | -20 |
| oxiranyl | -8 | -14 |
| H | 0 | -11 |
| 4-chlorophenyl | -5 | -20 |
| acetyl | -8 | -17 |
| amino | -9 | -52 |
| methoxy | -7 | -46 |
| cyclopropyl | -10 | -22 |
| acetamido | -3 | -17 |
| trifluoromethyl | 18 | 4 |
| cyano | 13 | -13 |
| propynyl | -3 | -30 |
| bromo | 14 | -3 |
(R = H: 280 kJ/mol)